Computed reactions, easiest found (electronic energies, gas phase; products in contact; closed-shell steps only; from a machine-learned potential, ±0.5 kcal/mol)

COC/C=C\[O-]

| product | reaction energy (kcal/mol) | barrier (kcal/mol) | kind |
|---|---|---|---|
| C=CC([O-])OC | 10 | 35 | [1,3] shift of a group |
| CO[CH-]/C=C\O | 41 | 44 | [1,4] hydrogen shift |
| CC(C=O)C[O-] | -1 | 64 | [1,3] shift of a group |
| COC/C=[C-]\O | 41 | 71 | [1,2] hydrogen shift |
| CO/C=C\C[O-] | 28 | 79 | [1,5] shift of a group |
| C=CC([O-])CO | 2 | 81 |  |

---

[O-]/C=C\OC(F)(F)F

| product | reaction energy (kcal/mol) | barrier (kcal/mol) | kind |
|---|---|---|---|
| C=C=O.[O-]C(F)(F)F | -24 | 34 | loss of ketene |
| FC1(F)OC=CO1.[F-] | 30 | 48 | loss of fluoride |
| O=CC1OC1(F)F.[F-] | 14 | 58 | loss of fluoride |
| O/[C-]=C\OC(F)(F)F | 37 | 72 | [1,2] hydrogen shift |
| O/C=[C-]\OC(F)(F)F | 29 | 89 |  |

---

CS/C=C/[O-]

| product | reaction energy (kcal/mol) | barrier (kcal/mol) | kind |
|---|---|---|---|
| [CH2-]SCC=O | 27 | 49 | [1,3] hydrogen shift |
| CS/[C-]=C/O | 35 | 60 | [1,3] hydrogen shift |
| [CH2-]S/C=C/O | 46 | 67 | [1,5] hydrogen shift |

---

[O-]/C=C\C1CO1

| product | reaction energy (kcal/mol) | barrier (kcal/mol) | kind |
|---|---|---|---|
| [O-]C1C=COC1 | 3 | 29 | [1,5] shift of a group |

---

N#CC/C=C\[O-]

| product | reaction energy (kcal/mol) | barrier (kcal/mol) | kind |
|---|---|---|---|
| N#C[CH-]/C=C\O | 13 | 22 | [1,4] hydrogen shift |
| C=CC=O.[C-]#N | 18 | 26 | dissociation |
| C1=COC1.[C-]#N | 46 | 57 | loss of cyanide |
| N#CC/C=[C-]\O | 41 | 70 | [1,2] hydrogen shift |
| [CH-]=COCC#N | 56 | 92 | [1,3] shift of a group |

---

O=C/C=C/[O-]

| product | reaction energy (kcal/mol) | barrier (kcal/mol) | kind |
|---|---|---|---|
| O=[C-]/C=C\O | 54 | 55 | [1,4] hydrogen shift |
| [CH-]=COC=O | 54 | 66 | [1,3] shift of a group |
| [O-]C=C=CO | 45 | 68 | [1,3] hydrogen shift |
| O=C/C=[C-]\O | 45 | 79 | [1,2] hydrogen shift |